Easiest reactions found, calculated (gas phase, no zero-point energy; reactants and products apart; closed-shell steps only; from a machine-learned potential)

# C=N/C=C(/C)CCl
1. C=C(C)/C=N\CCl; activation energy 36 ± 1 kcal/mol   energy change 5 ± 1 kcal/mol  ([1,5] shift of a group)
2. CC1=CCN=C1.Cl; activation energy 57 ± 1 kcal/mol   energy change -6 ± 1 kcal/mol  (loss of hydrogen chloride)
3. C[C@@H]1C=NC[C@@H]1Cl; activation energy 77 ± 1 kcal/mol   energy change -16 ± 1 kcal/mol

# CC[C@@H](NO)[C@@]1(O[SiH3])CO1
1. CCC(NO)C(=O)CO[SiH3]; activation energy 24 ± 1 kcal/mol   energy change -16 ± 1 kcal/mol
2. CCC(=N)C1(O[SiH3])CO1.O; activation energy 63 ± 1 kcal/mol   energy change -25 ± 1 kcal/mol  (loss of water)

# CCC(CC)C(C)CO
1. C=C(C)C(CC)CC.O; activation energy 73 ± 1 kcal/mol   energy change 8 ± 1 kcal/mol  (loss of water)
2. CC=C(CC)CC.CO; activation energy 88 ± 2 kcal/mol   energy change 22 ± 1 kcal/mol  (loss of methanol)
3. C=O.CCC(CC)CC; activation energy 92 ± 1 kcal/mol   energy change 18 ± 1 kcal/mol  (loss of formaldehyde)
4. CC.CC/C=C(/C)CO; activation energy 112 ± 1 kcal/mol   energy change 20 ± 1 kcal/mol  (loss of ethane)

# C[BH2-][S+](C)C(=O)CCCl
1. CBSC.O=CCCCl; activation energy 17 ± 1 kcal/mol   energy change -9 ± 1 kcal/mol
2. C[BH2-][SH+]C.O=C=CCCl; activation energy 59 ± 1 kcal/mol   energy change 33 ± 1 kcal/mol
3. C=CC(=O)[S+](C)[BH2-]C.Cl; activation energy 60 ± 1 kcal/mol   energy change 18 ± 1 kcal/mol  (loss of hydrogen chloride)
4. C.CBSC(=O)CCCl; activation energy 70 ± 1 kcal/mol   energy change -19 ± 1 kcal/mol  (loss of methane)

# C/C(N)=C\CF.CCC[SiH3]
1. CCC[SiH2][C@@H](CF)[C@H](C)N; activation energy 54 ± 1 kcal/mol   energy change -23 ± 1 kcal/mol  (addition)
2. C/C(N)=C\C(F)[SiH3].CCC; activation energy 88 ± 1 kcal/mol   energy change 3 ± 1 kcal/mol
3. C[C@@H](N)[C@@H](CF)CCC[SiH3]; activation energy 101 ± 1 kcal/mol   energy change -15 ± 1 kcal/mol  (addition)

# CC[C@H]1[C@H]2S[C@@H]12.S=C=C1C=CS1
1. CC[C@@H]1[C@@H]2S[C@]12[C@H]1C=C(C=S)S1; activation energy 68 ± 1 kcal/mol   energy change -34 ± 1 kcal/mol  (addition)

# C/C=C(/CC)C(=O)NC
1. C/C=C(CC)\C(O)=N/C; activation energy 44 ± 1 kcal/mol   energy change 13 ± 1 kcal/mol  ([1,3] hydrogen shift)
2. CCC1=C(NC)OC1C; activation energy 63 ± 1 kcal/mol   energy change 37 ± 1 kcal/mol  (ring closure (ring of 4))
3. CCC1(CC)C(=O)N1C; activation energy 69 ± 1 kcal/mol   energy change 31 ± 1 kcal/mol
4. C/C=C/CC.CN=C=O; activation energy 75 ± 1 kcal/mol   energy change 19 ± 1 kcal/mol
5. C=C.CC=C=C(O)NC; activation energy 83 ± 1 kcal/mol   energy change 67 ± 1 kcal/mol  (loss of ethylene)

# OC1NCCCS1
1. O=CNCCCS; activation energy 36 ± 1 kcal/mol   energy change -7 ± 1 kcal/mol
2. NCCCSC=O; activation energy 38 ± 1 kcal/mol   energy change 1 ± 1 kcal/mol
3. O/C=N\CCCS; activation energy 43 ± 1 kcal/mol   energy change 8 ± 1 kcal/mol
4. O/C=N/CCCS; activation energy 45 ± 1 kcal/mol   energy change 4 ± 1 kcal/mol
5. C1=NCCCS1.O; activation energy 47 ± 1 kcal/mol   energy change 6 ± 1 kcal/mol  (loss of water)
6. C[C@@H]1CN[C@@H](O)S1; activation energy 97 ± 1 kcal/mol   energy change -2 ± 1 kcal/mol
7. C=NC(O)SCC; activation energy 104 ± 1 kcal/mol   energy change 18 ± 1 kcal/mol

# CSC[C@@H](F)[C@H]1C[C@H](N)O1
1. C=CN.CSCC(F)C=O; activation energy 40 ± 1 kcal/mol   energy change 14 ± 1 kcal/mol  (retro-[2+2] cycloaddition)
2. C=CC(F)CSC.NC=O; activation energy 55 ± 1 kcal/mol   energy change -4 ± 1 kcal/mol  (retro-[2+2] cycloaddition)
3. CSC[C@@H](F)[C@H](O)CC=N; activation energy 57 ± 1 kcal/mol   energy change -6 ± 1 kcal/mol

# C=C=C1SCC(=C)CC1C
1. C=C1CC(=C)C(=S)C(C)C1; activation energy 31 ± 1 kcal/mol   energy change -17 ± 1 kcal/mol  ([3,3] sigmatropic shift)
2. C=CCC(=C)CSC#CC; activation energy 63 ± 1 kcal/mol   energy change 23 ± 1 kcal/mol
3. C=C(C=S)CC(C)C#CC; activation energy 68 ± 1 kcal/mol   energy change 12 ± 1 kcal/mol
4. C=C[C@@]12S[C@@H]1C(=C)C[C@@H]2C; activation energy 80 ± 1 kcal/mol   energy change -16 ± 1 kcal/mol
5. C=C1CSC2=CCCC2C1; activation energy 108 ± 1 kcal/mol   energy change -26 ± 1 kcal/mol

# CCSCC(C)(N)CC
1. CCSC(N)(CC)CC; activation energy 81 ± 1 kcal/mol   energy change 0 ± 1 kcal/mol
2. C.CCSCC(=N)CC; activation energy 88 ± 2 kcal/mol   energy change 13 ± 1 kcal/mol  (loss of methane)
3. CCC(C)=N.CCSC; activation energy 98 ± 1 kcal/mol   energy change 16 ± 1 kcal/mol
4. CC.CCS/C=C(\C)N; activation energy 102 ± 1 kcal/mol   energy change 17 ± 1 kcal/mol  (loss of ethane)

# CCC(C)(C)C(N)=S
1. CCC(C)(C)C(=N)S; activation energy 38 ± 1 kcal/mol   energy change 11 ± 1 kcal/mol  ([1,3] hydrogen shift)
2. C=C.CC(C)=C(N)S; activation energy 59 ± 1 kcal/mol   energy change 42 ± 1 kcal/mol  (loss of ethylene)
3. CCC(C)C.N=C=S; activation energy 90 ± 1 kcal/mol   energy change 17 ± 1 kcal/mol